Calculated reaction path (gas phase, no zero-point energy; ±2 kJ/mol)

CCC1=C(C#N)SC1 → CCC1C=[S+][C-]1C#N ([1,2] hydrogen shift)

Start (Å)
C -1.8 0.8 0.4
C -0.5 0.2 1.0
C 0.4 -0.4 -0.0
C 1.7 -0.1 -0.4
C 2.6 0.8 0.1
N 3.4 1.6 0.5
S 1.8 -1.3 -1.7
C 0.1 -1.5 -1.0
H -1.5 1.6 -0.4
H -2.4 1.2 1.1
H -2.3 0.0 -0.2
H 0.0 1.0 1.5
H -0.8 -0.5 1.7
H -0.1 -2.5 -0.6
H -0.6 -1.3 -1.8

Saddle point (Å), 228 kJ/mol above the start
C -1.9 0.4 0.5
C -0.5 0.2 0.9
C 0.4 -0.3 -0.2
C 1.8 -0.1 -0.4
C 2.7 0.9 -0.1
N 3.5 1.8 0.2
S 1.9 -1.4 -1.5
C 0.2 -1.4 -1.1
H -2.0 1.1 -0.3
H -2.6 0.7 1.4
H -2.3 -0.6 0.1
H -0.1 1.2 1.3
H -0.4 -0.5 1.8
H -0.6 -2.2 -1.2
H -0.1 -0.0 -1.3

Product (Å), 158 kJ/mol from the start
C -2.0 0.1 0.6
C -0.5 0.2 0.9
C 0.3 0.0 -0.4
C 1.8 -0.0 -0.3
C 2.8 1.0 -0.3
N 3.6 1.8 -0.2
S 1.9 -1.5 -1.1
C 0.2 -1.3 -1.1
H -2.3 0.9 -0.0
H -2.5 0.2 1.6
H -2.3 -0.8 0.2
H -0.2 1.1 1.3
H -0.2 -0.6 1.5
H -0.5 -2.1 -1.2
H 0.0 0.8 -1.1

Bond lengths, start to saddle to product (Å; atoms in order): C8–H15 1.09, 1.47, 2.16; C3–H15 2.20, 1.23, 1.10